Calculated reaction energies (electronic energies, gas phase; products apart; closed-shell steps only; ±3 kJ/mol)

Reactions of C[BH2-]/[O+]=C(/Cl)CP(C)C

| product | reaction energy (kJ/mol) |
|---|---|
| CBOC(Cl)CP(C)C | -163 |
| BOC(C)(Cl)CP(C)C | -122 |
| BC.CP(C)C=C=O.Cl | 132 |
| C=C(Cl)[OH+][BH2-]C.C=PC | 217 |
| BC.CP(C)/C=C(/O)Cl | 114 |

Reactions of C=NC[C@]12CC[C@H]1C2

| product | reaction energy (kJ/mol) |
|---|---|
| C=NC=C1CCCC1 | -134 |
| C=CCC(=C)CN=C | -43 |
| C=N/C=C1\CCC1C | -49 |

Reactions of CC#CN=C=C(C)C1=CN1C

| product | reaction energy (kJ/mol) |
|---|---|
| CC#C[N+]#CC(C)=C=C[N-]C | -28 |
| C/N=c1/cc(C)c#[n+][c-]c1C | -112 |
| C=C([C]N=C=CC)C1=CN1C | 71 |

Reactions of OPC[C@]12CSCC[C@]1(F)C2

| product | reaction energy (kJ/mol) |
|---|---|
| OP/C=C1/CSCCC(F)C1 | -118 |